Retro-[2+2] cycloaddition: 6 computed examples (electronic energies, gas phase; products apart; closed-shell steps only; machine-learned potential)

(barrier, reaction energy; kcal/mol)
- CNSC1OCS1 → C=O.CNSC=S: 37.0 ± 0.5, 2.0 ± 0.5
- O=C1O[C@@H](F)[C@@]1(Cl)Br → F/C=C(/Cl)Br.O=C=O: 46.2 ± 0.6, -10.9 ± 0.6
- NN1OCC1CCO → C=CCCO.NN=O: 48.8 ± 2.1, 0.1 ± 0.6
- C=C1OC(=O)C1=C → C=C=C=C.O=C=O: 55.5 ± 0.5, 5.6 ± 0.4
- N#CC1(CCS)CCO1 → C=C.N#CC(=O)CCS: 66.5 ± 0.6, 9.0 ± 0.6
- C=CC1(C(=O)O)CCO1 → C=C.C=CC(=O)C(=O)O: 67.5 ± 0.4, 4.1 ± 0.4